Computed reactions, easiest found (electronic energies, gas phase; reactants and products apart; closed-shell steps only; machine-learned potential, ±0.6 kcal/mol)

Start: C#N.CP(C)CN=C=N

| product | reaction energy (kcal/mol) | barrier (kcal/mol) | kind |
|---|---|---|---|
| CP(C)C/N=C(/N)C#N | -24.3 | 30.9 | addition |
| CP(C)/C=N\C(=N)C=N | -6.7 | 38.9 | addition |
| C=NC(=N)/N=C/P(C)C | -5.2 | 44.5 | addition |
| C=NN(C#N)CP(C)C | +11.1 | 49.3 | addition |

Start: C#N.N=C=NCCCl

| product | reaction energy (kcal/mol) | barrier (kcal/mol) | kind |
|---|---|---|---|
| N#C/C(N)=N\CCCl | -23.9 | 35.3 | addition |
| C=NC(=N)/N=C/CCl | -2.7 | 42.6 | addition |
| N=CC(=N)/N=C\CCl | -5.3 | 43.4 | addition |
| N=CN=C=NCCCl | -6.9 | 59.1 | addition |

Start: C#N.N=C=NC[N+](=O)[O-]

| product | reaction energy (kcal/mol) | barrier (kcal/mol) | kind |
|---|---|---|---|
| C#[N+][O-].N=C=NCN=O | +46.7 | 94.1 | substitution at oxygen |

Start: C#N.N=C=NCCF

| product | reaction energy (kcal/mol) | barrier (kcal/mol) | kind |
|---|---|---|---|
| N#CN(C=N)CCF | -15.9 | 30.3 | addition |
| N#C/C(N)=N\CCF | -23.8 | 35.8 | addition |
| N=CC(=N)/N=C/CF | -5.6 | 42.4 | addition |
| N=CC(=N)/N=C\CF | -4.8 | 42.9 | addition |
| C=NC(=N)/N=C\CF | -1.4 | 44.8 | addition |
| C=NN(C#N)CCF | +12.2 | 50.1 | addition |

Start: C#N.N=C=NCN

| product | reaction energy (kcal/mol) | barrier (kcal/mol) | kind |
|---|---|---|---|
| N#CN(C=N)CN | -16.3 | 28.4 | addition |
| [C-]#[N+]C(=N)NCN | -6.6 | 41.0 | addition |
| C=NC(=N)/N=C\N | -20.7 | 41.0 |  |
| N=CC(=N)/N=C/N | -21.6 | 41.3 | addition |
| N=CC(=N)/N=C\N | -24.6 | 42.6 | addition |

Start: C#N.N=C=NCB(O)O

| product | reaction energy (kcal/mol) | barrier (kcal/mol) | kind |
|---|---|---|---|
| N#C/C(N)=N\CB(O)O | -23.8 | 36.4 | addition |
| C=NC(=N)/C=N\B(O)O | -15.5 | 36.9 |  |
| C=NC(=N)/N=C\B(O)O | -3.1 | 48.7 | addition |
| C=NN(C#N)CB(O)O | +14.1 | 50.8 | addition |
| N=CN=C=NCB(O)O | -5.2 | 60.8 | addition |